Lowest calculated barriers found (gas phase, no zero-point energy; products apart; closed-shell steps only; from a machine-learned potential)

Start: C/C(=C/SC=O)CN

| product | barrier (kcal/mol) | reaction energy (kcal/mol) | kind |
|---|---|---|---|
| C/C(C=S)=C\N.C=O | 46.4 ± 0.6 | 20.1 ± 0.6 | loss of formaldehyde |
| C/C=C/SC=O.C=N | 106.5 ± 0.6 | 23.9 ± 0.6 |  |


Start: C[C@@H]1CO[C@H](C)N1C

| product | barrier (kcal/mol) | reaction energy (kcal/mol) | kind |
|---|---|---|---|
| C/C=[N+](\C)C(C)C[O-] | 56.2 ± 0.6 | 51.8 ± 0.6 | ring opening |


Start: S=C1OCCCC1Cl

| product | barrier (kcal/mol) | reaction energy (kcal/mol) | kind |
|---|---|---|---|
| Cl.S=C1C=CCCO1 | 52.9 ± 0.6 | 10.3 ± 0.6 | loss of hydrogen chloride |
| C=CCC(Cl)C(=O)S | 55.8 ± 0.6 | 2.8 ± 0.6 |  |
| SC1=C(Cl)CCCO1 | 64.3 ± 0.6 | 5.5 ± 0.6 | [1,3] hydrogen shift |
| O=C1SCCCC1Cl | 65.4 ± 0.7 | -14.6 ± 0.6 | [1,3] shift of a group |
| C=CCC(Cl)C(O)=S | 69.1 ± 0.6 | 5.7 ± 0.6 |  |
| O=CCCC(Cl)C=S | 70.9 ± 0.6 | 10.1 ± 0.6 |  |
| C=CCO/C(S)=C\Cl | 71.1 ± 0.6 | 31.8 ± 0.6 |  |
| C=CCO/C(S)=C/Cl | 73.0 ± 0.6 | 33.0 ± 0.6 |  |
| OCCCC(Cl)=C=S | 73.9 ± 0.6 | 25.5 ± 0.6 |  |


Start: NC1(F)N=CC=C1O

| product | barrier (kcal/mol) | reaction energy (kcal/mol) | kind |
|---|---|---|---|
| NC1=NC=CC1(O)F | 30.3 ± 0.6 | -2.9 ± 0.6 | [1,5] shift of a group |
| NC1(O)C=CN=C1F | 46.4 ± 0.6 | 8.4 ± 0.6 | [1,5] shift of a group |
| F.N=C1N=CC=C1O | 53.2 ± 0.6 | 6.0 ± 0.6 | loss of hydrogen fluoride |
| NC1(F)N=CCC1=O | 71.3 ± 0.6 | -8.7 ± 0.6 | [1,3] hydrogen shift |
| NC1(F)NC=CC1=O | 98.2 ± 0.6 | -11.5 ± 0.6 | [1,5] hydrogen shift |


Start: OCCO[SiH3]

| product | barrier (kcal/mol) | reaction energy (kcal/mol) | kind |
|---|---|---|---|
| C1CO[SiH2]O1.[H][H] | 41.2 ± 0.4 | -11.0 ± 0.4 | loss of hydrogen |
| C=CO.O[SiH3] | 73.3 ± 0.4 | 10.7 ± 0.3 |  |
| O=CCO.[SiH4] | 75.2 ± 0.3 | 41.3 ± 0.4 |  |
| C=CO[SiH3].O | 75.4 ± 0.3 | 10.2 ± 0.3 | loss of water |
| CC=O.O[SiH3] | 75.7 ± 0.4 | 1.4 ± 0.3 | loss of acetaldehyde |
| C1CO1.O[SiH3] | 76.3 ± 0.4 | 27.8 ± 0.3 |  |
| O=CCO[SiH3].[H][H] | 95.0 ± 0.4 | 27.2 ± 0.4 | loss of hydrogen |


Start: CC(Cl)(Cl)[C@@H]1N[C@]12CN2

| product | barrier (kcal/mol) | reaction energy (kcal/mol) | kind |
|---|---|---|---|
| [CH2-]/[NH+]=C1\NC1C(C)(Cl)Cl | 52.5 ± 0.8 | 24.3 ± 0.6 | ring opening |
| CC(Cl)(Cl)C(N)C1=NC1 | 58.2 ± 0.7 | -13.7 ± 0.6 |  |
| CC(Cl)(Cl)C1N=C1CN | 61.9 ± 0.7 | -15.5 ± 0.6 |  |
| CNC1=NC1C(C)(Cl)Cl | 85.7 ± 0.7 | -19.3 ± 0.6 |  |


Start: C=CCO[SiH2]CF

| product | barrier (kcal/mol) | reaction energy (kcal/mol) | kind |
|---|---|---|---|
| C=CC.O=[SiH]CF | 49.2 ± 0.5 | 22.1 ± 0.5 | loss of propene |
| C=CCOC[SiH2]F | 51.0 ± 0.6 | -14.8 ± 0.5 |  |
| FCC1CO[SiH2]C1 | 71.1 ± 0.5 | -24.5 ± 0.5 |  |
| C=CCO[SiH]=C.F | 77.2 ± 0.5 | 24.5 ± 0.5 | loss of hydrogen fluoride |
| FC[SiH2]OC1CC1 | 81.2 ± 2.1 | 5.8 ± 0.5 |  |
| C=C1CO[SiH2]C1.F | 86.3 ± 0.6 | -12.4 ± 0.5 | loss of hydrogen fluoride |


Start: C/C=C/O[C@@H](CN)[C@](C)(O)S

| product | barrier (kcal/mol) | reaction energy (kcal/mol) | kind |
|---|---|---|---|
| C/C=C/OC(CN)C(C)=S.O | 38.6 ± 0.8 | 10.8 ± 0.8 | loss of water |
| C=C(O)C(CN)O/C=C/C.S | 47.2 ± 0.8 | 19.2 ± 0.8 | loss of hydrogen sulfide |
| C/C=C/OC(CN)C(C)=O.S | 48.9 ± 0.8 | 8.5 ± 0.8 | loss of hydrogen sulfide |